Computed reactions, easiest found (gas phase, electronic energies; relative to separate molecules)

Start: C=CC=C.ClC1=CCC1

| product | reaction energy (kJ/mol) | barrier (kJ/mol) |
|---|---|---|
| Cl[C@]12CC=CC[C@H]1CC2 | -201 ± 3 | 97 ± 3 |
| C=C[C@H](C)[C@H]1CC=C1Cl | -96 ± 3 | 151 ± 3 |
| C=C[C@H](C)[C@@]1(Cl)C=CC1 | -92 ± 3 | 161 ± 3 |
| C=C[C@H](C)[C@]1(Cl)C=CC1 | -92 ± 3 | 208 ± 9 |